Calculated reaction energies (gas phase, no zero-point energy; products apart; closed-shell steps only; machine-learned potential, ±0.6 kcal/mol)

# CC[C@H]1C(=N)C(=O)[C@H]1C

| product | reaction energy (kcal/mol) |
|---|---|
| C/C=C\CC.N=C=C=O | 54.5 |
| CC=C=O.CCC=C=N | 32.9 |
| CCC(C=N)C(C)=C=O | 3.6 |
| CCCC(C)C(=O)C#N | -14.5 |

* * *

# C=C(C)OC(=C=CC)OC=N

| product | reaction energy (kcal/mol) |
|---|---|
| C#N.C=C(C)OC(=O)/C=C\C | -33.6 |
| CC(=O)CC(C)C#COC=N | -12.8 |
| C#CC.C/C=C/C(=O)OC=N | -11.3 |

* * *

# C/C(N)=C1/NOC1C

| product | reaction energy (kcal/mol) |
|---|---|
| CC(=[NH2+])C(=N)C(C)[O-] | -2.3 |